Calculated barriers (gas phase, electronic energies; ±2 kJ/mol)

{
 "reactant": "C=C(C)C(C)(C)C#CF",
 "reactions_kj_mol": [
  {
   "product": "CC1(C)C2=C(F)CC21C",
   "barrier": 212
  },
  {
   "product": "C#CC.CC(C)=C=CF",
   "barrier": 265
  }
 ]
}

{
 "reactant": "COC#CC(=N)N",
 "reactions_kj_mol": [
  {
   "product": "COC1=C=C([NH-])[NH2+]1",
   "barrier": 218,
   "type": "ring closure (ring of 4)"
  },
  {
   "product": "CNC(N)=C=C=O",
   "barrier": 284,
   "type": "[1,5] shift of a group"
  },
  {
   "product": "NC(N)=C=C1CO1",
   "barrier": 301
  },
  {
   "product": "C#COC.N=C=N",
   "barrier": 322
  }
 ]
}

{
 "reactant": "C[C@@H]1CCO[C@]1(C)Cl",
 "reactions_kj_mol": [
  {
   "product": "C=C1OCCC1C.Cl",
   "barrier": 133,
   "type": "loss of hydrogen chloride"
  },
  {
   "product": "CC(=O)C(C)CCCl",
   "barrier": 268
  },
  {
   "product": "C=C(Cl)C(C)CCO",
   "barrier": 316
  },
  {
   "product": "C=C[C@@H](C)[C@](C)(O)Cl",
   "barrier": 366
  }
 ]
}

{
 "reactant": "CC/C(C)=C(\\O)SC(C)CCl",
 "reactions_kj_mol": [
  {
   "product": "C/C=C\\Cl.CCC(C)C(O)=S",
   "barrier": 177
  },
  {
   "product": "C=CCCl.CCC(C)C(O)=S",
   "barrier": 177
  },
  {
   "product": "C/C=C/Cl.CCC(C)C(O)=S",
   "barrier": 197
  },
  {
   "product": "CC(S)CCl.CCC(C)=C=O",
   "barrier": 198
  },
  {
   "product": "CC[C@@H](C)C(=O)S[C@@H](C)CCl",
   "barrier": 235,
   "type": "[1,3] hydrogen shift"
  }
 ]
}